Easiest reactions found, calculated (gas phase, no zero-point energy; products apart; closed-shell steps only)

product, barrier, reaction energy (eV)

**O=C(CCc1ccccc1)SCO**
C=O.OC(=S)CCc1ccccc1	1.06 ± 0.04	+1.07 ± 0.04
O=C=CCc1ccccc1.OCS	2.98 ± 0.04	+1.66 ± 0.04
OCSC1=CC[C@@H]2C=CC=C[C@H]2O1	3.79 ± 0.04	+1.83 ± 0.04


**CCSC(C)=O**
C=C.CC(O)=S	2.43 ± 0.02	+1.31 ± 0.02
CCOC(C)=S	2.66 ± 0.02	+0.51 ± 0.02
C=C=O.CCS	2.98 ± 0.02	+1.55 ± 0.02
C=C(O)SCC	3.04 ± 0.02	+0.91 ± 0.02
C=C.CC(=O)S	3.31 ± 0.02	+1.23 ± 0.02
C=S.CC(C)=O	4.22 ± 0.02	+1.48 ± 0.02
CC1(O)CCS1	4.24 ± 0.02	+0.66 ± 0.02
CC(=O)CCS	4.26 ± 0.02	+0.30 ± 0.02


**CS(=O)CSC(=O)Cc1ccco1**
C[S+](O)[CH-]SC(=O)Cc1ccco1	1.93 ± 0.04	+1.09 ± 0.04
[CH2-][S+]1CSC(O)(Cc2ccco2)O1	2.13 ± 0.04	+1.17 ± 0.04
C[S+]1[CH-]SC(O)(Cc2ccco2)O1	2.17 ± 0.04	+1.31 ± 0.04
[CH2-][S+](O)CSC(=O)Cc1ccco1	2.25 ± 0.04	+1.28 ± 0.04
CS(=O)CSC(=O)C=C=C/C=C\O	3.74 ± 0.04	+1.48 ± 0.04
C=C=CC(=O)CC(=O)SCS(C)=O	4.01 ± 0.04	+1.12 ± 0.04